Calculated reactions and barriers (gas phase, no zero-point energy; reactants and products apart; closed-shell steps only; machine-learned potential)

S[C:3]1([CH2:2]C=[CH2:1])CCC1=[CH2:4]>>S[C:3]1=C([CH2:4][CH2:1]C=[CH2:2])CC1
broken C2–C3; formed C1–C4
barrier 44.6 ± 0.7 kcal/mol   energy change -0.1 ± 0.6 kcal/mol

SC1(C[CH:2]=[CH2:1])C[CH2:3]C1=[CH2:4]>>SC12C[CH2:2][CH2:1][CH2:4]C1=[CH:3]C2
broken C3–H5; formed C1–C4, C2–H5
barrier 48.0 ± 0.6 kcal/mol   energy change -18.6 ± 0.6 kcal/mol

C=C1CCC1(C[CH:2]=[CH2:1])[SH:3]>>C=C1CC[C@@]12C[C@H:2]([CH3:1])[S:3]2
broken S3–H4; formed C1–H4, C2–S3
barrier 54.9 ± 2.1 kcal/mol   energy change -5.6 ± 0.6 kcal/mol

C=CC[C:1]1([SH:2])C(=C)C[CH2:3]1>>C=CC[C:1](C(=C)C[CH3:3])=[S:2]
broken C1–C3, S2–H4; formed C3–H4
barrier 68.3 ± 0.6 kcal/mol   energy change -9.5 ± 0.6 kcal/mol

C=C1C(S)(C[CH:2]=[CH2:1])C[CH2:3]1>>C=C1[C@]2(S)C[C@H:2]([CH3:1])[C@H:3]1C2
broken C3–H4; formed C1–H4, C2–C3
barrier 87.6 ± 0.8 kcal/mol   energy change -11.2 ± 0.6 kcal/mol

C/C(=C(\CN)[CH3:1])[NH:2][OH:3]>>CC(C(CN)=[CH2:1])=[NH:2].[OH2:3]
broken C1–H4, N2–O3; formed O3–H4
barrier 42.3 ± 2.1 kcal/mol   energy change -30.0 ± 0.6 kcal/mol

C/C(=C(\NO)[CH3:3])[CH2:1][NH2:2]>>CC(C(NO)=[CH2:3])=[CH2:1].[NH3:2]
broken C1–N2, C3–H4; formed N2–H4
barrier 55.8 ± 0.6 kcal/mol   energy change 10.5 ± 0.6 kcal/mol

C/[C:1](CN)=[C:2](/C)N[OH:3]>>C[C@@H:1](CN)[C@@:2]1(C)N[O:3]1
broken O3–H4; formed C1–H4, C2–O3
barrier 67.0 ± 0.6 kcal/mol   energy change 1.1 ± 0.6 kcal/mol

O=c1o[o:3][o:4][nH][cH:5][c:6]1Cl.OCC[N:2]=[CH2:1]>>O=C1O[O:3][C@H:5]2N[O:4][CH2:1][N:2](CCO)[C@@:6]12Cl
broken O3–O4; formed C1–O4, N2–C6, O3–C5
barrier 17.0 ± 2.3 kcal/mol   energy change -72.7 ± 1.1 kcal/mol

Clc1c[nH]ooo[c:4]1=[O:3].OC[CH2:2]N=[CH2:1]>>OC/[CH:2]=N\[CH2:1][O:3][CH:4]1OOONC=C1Cl
broken C2–H5; formed C1–O3, H5–C4
barrier 55.4 ± 1.1 kcal/mol   energy change 6.3 ± 1.0 kcal/mol